Isomers, calculated energies in kcal/mol (gas phase, electronic energies; best shapes found; from a machine-learned potential, ±0.6 kcal/mol)

CO[C@@](C)(Br)[C@@](C)(F)Cl  0.0
COC(Cl)(Br)C(C)(C)F  1.2
COC(C)(C)C(F)(Cl)Br  9.5
COC[C@@H](C)[C@](F)(Cl)Br  10.2